Reactions found by calculation (gas phase, no zero-point energy; reactants and products apart; from a machine-learned potential, ±0.5 kcal/mol)

CP(C)C[CH:1]=[NH:2].[FH:3]>>CP(C)C[CH:1]([NH2:2])[F:3]
broken F3–H4; formed C1–F3, N2–H4
activation energy 28.0 kcal/mol; reaction energy -16.3 kcal/mol

C[P:2](C)[CH2:1]C=N.[FH:3]>>C[P:2](C)[F:3].N=C[CH3:1]
broken C1–P2, F3–H4; formed C1–H4, P2–F3
activation energy 63.5 kcal/mol; reaction energy -13.1 kcal/mol

C[P:1](CC=N)[CH3:2].[FH:3]>>C[P:1](CC=N)[F:3].[CH4:2]
broken P1–C2, F3–H4; formed P1–F3, C2–H4
activation energy 65.7 kcal/mol; reaction energy -13.3 kcal/mol

CP(C)[CH2:2][CH:1]=N.[FH:3]>>CP(C)[CH3:2].N=[CH:1][F:3]
broken C1–C2, F3–H4; formed C1–F3, C2–H4
activation energy 73.6 kcal/mol; reaction energy 3.9 kcal/mol